Lowest calculated barriers found (gas phase, no zero-point energy; reactants and products apart; closed-shell steps only)

**CC(=S)N[C@H](O)[C@]1(C)C=CC1**
* CC(=N)S.CC1(C=O)C=CC1, barrier 34.0 ± 0.8 kcal/mol; ΔE = 27.7 ± 0.8 kcal/mol
* C/C(S)=N\[C@H](O)[C@]1(C)C=CC1, barrier 42.8 ± 0.8 kcal/mol; ΔE = 16.5 ± 0.8 kcal/mol  ([1,3] hydrogen shift)
* C=C/C=C(/C)C(O)NC(C)=S, barrier 42.9 ± 0.8 kcal/mol; ΔE = -8.7 ± 0.8 kcal/mol  (ring opening)
* CC(=S)/N=C/O.CC1=CCC1, barrier 62.4 ± 0.8 kcal/mol; ΔE = 24.4 ± 0.8 kcal/mol
* CC(=S)/N=C/C1(C)C=CC1.O, barrier 67.4 ± 0.8 kcal/mol; ΔE = 24.5 ± 0.8 kcal/mol  (loss of water)
* CC(=S)N[C@@H]1O[C@@H]2C[C@@]1(C)C2, barrier 74.0 ± 0.8 kcal/mol; ΔE = -2.5 ± 0.8 kcal/mol
* CC(=S)N1[C@@H]2C[C@@](C)(C2)[C@H]1O, barrier 74.2 ± 2.2 kcal/mol; ΔE = -10.5 ± 0.8 kcal/mol
* C.C[C@@]1([C@@H](O)N=C=S)C=CC1, barrier 93.3 ± 0.8 kcal/mol; ΔE = 18.9 ± 0.8 kcal/mol  (loss of methane)


**C=C(N)PCF.C=CCON**
* N=C(CCCCON)PCF, barrier 30.6 ± 0.8 kcal/mol; ΔE = -23.2 ± 0.8 kcal/mol  (addition)
* CC(CON)CC(=N)PCF, barrier 32.5 ± 0.8 kcal/mol; ΔE = -26.3 ± 0.8 kcal/mol  (addition)
* CC(N)(C/C=C\ON)PCF, barrier 39.2 ± 0.8 kcal/mol; ΔE = -21.4 ± 0.8 kcal/mol  (addition)


**CCO/C(C)=C/C/C=C/N**
* CCO/C(C)=C/CCC=N, barrier 66.9 ± 0.7 kcal/mol; ΔE = -4.5 ± 0.7 kcal/mol  ([1,3] hydrogen shift)
* CCO[C@H](C)[C@H]1C[C@@H]1C=N, barrier 75.7 ± 0.7 kcal/mol; ΔE = 4.2 ± 0.7 kcal/mol